Calculated reaction energies (gas phase, electronic energies; reactants and products apart; closed-shell steps only)

reactant: C/[CH:1]=N/[C:2]1=NOC[CH:3]1[CH3:4]
product: C[CH2:1]N=[C:2]=NOC[CH:3]=[CH2:4]
bonds: broken C2-C3, C4-H5; formed C1-H5
reaction energy: 36 ± 1 kcal/mol

reactant: CC1CON=C1/[N:2]=C/[CH3:1]
product: CC1CON=C1[NH:2]C=[CH2:1]
bonds: broken C1-H3; formed N2-H3
reaction energy: 3 ± 1 kcal/mol

reactant: C/C=N/C1=N[O:1][CH2:2][CH:3]1C
product: C/C=N/C(N=[O:1])=[C:3](C)[CH3:2]
bonds: broken O1-C2, C3-H4; formed C2-H4
reaction energy: 21 ± 1 kcal/mol

reactant: C/C=N/[C:1]1=N[O:2][CH2:3][CH:4]1C
product: C/C=N/[CH:1](N=[O:2])[C:4](C)=[CH2:3]
bonds: broken O2-C3, C4-H5; formed C1-H5
reaction energy: 30 ± 1 kcal/mol


reactant: S=[C:4]=C[CH:3]1C(=[CH2:1])[S:2]1
product: S=[C:4]1C=[CH:3]C(=[S:2])[CH2:1]1
bonds: broken S2-C3; formed C1-C4
reaction energy: -40 ± 1 kcal/mol

reactant: S=C=C[CH:3]1C(=[CH2:1])[S:2]1
product: S=C=C[CH:3]1C(=[S:2])[CH2:1]1
bonds: broken S2-C3; formed C1-C3
reaction energy: 11 ± 1 kcal/mol

reactant: S=C=[CH:4][CH:3]1C(=[CH2:1])[S:2]1
product: S=C=[C:4]=[CH:3]C([CH3:1])=[S:2]
bonds: broken S2-C3, C4-H5; formed C1-H5
reaction energy: -3 ± 1 kcal/mol

reactant: C(=[CH:3][CH:2]1SC1=[CH2:1])=[S:4]
product: C(#[CH:3])[S:4][CH2:1]C1=[CH:2]S1
bonds: broken C2-C3; formed C1-S4
reaction energy: 41 ± 1 kcal/mol

reactant: C=C1SC1[CH:1]=C=[S:2]
product: C=C1SC1[C:1]#C[SH:2]
bonds: broken C1-H3; formed S2-H3
reaction energy: 15 ± 1 kcal/mol


reactant: CC(C)([CH:2]=[CH2:1])[C:3]#C[CH3:4]
product: CC1(C)[CH:2]([CH3:1])[C:3]1=C=[CH2:4]
bonds: broken C4-H5; formed C1-H5, C2-C3
reaction energy: 15 ± 1 kcal/mol


reactant: C#C[C@@H:1]1[O:2][N:3](C)[C@@H:4]1OC
product: C#C[CH:1]=[O:2].CO/[CH:4]=[N:3]\C
bonds: broken C1-C4, O2-N3
reaction energy: -32 ± 1 kcal/mol

reactant: C#C[C@@H:1]1[O:2][N:3](C)[C@@H:4]1OC
product: C#C[CH:1]=[O:2].CO/[CH:4]=[N:3]/C
bonds: broken C1-C4, O2-N3
reaction energy: -37 ± 1 kcal/mol

reactant: CN1O[C@@H:2](C#[CH:1])[C@H:3]1[O:4][CH3:5]
product: CN(O[CH:2]=C=[CH:1][CH3:5])[CH:3]=[O:4]
bonds: broken C2-C3, O4-C5; formed C1-C5
reaction energy: -35 ± 1 kcal/mol


reactant: C[C@@H]1C[C@]1(C)[O:1][CH2:2][SH:3]
product: C[C@@H]1C[C@]1(C)[OH:1].[CH2:2]=[S:3]
bonds: broken O1-C2, S3-H4; formed O1-H4
reaction energy: 18 ± 1 kcal/mol

reactant: C[C@@H:1]1[CH2:2][C@:3]1(C)[O:4][CH2:5]S
product: C[CH:1]=[C:3](C)[CH3:2].S[CH:5]=[O:4]
bonds: broken C1-C2, C3-O4, C5-H6; formed C2-H6
reaction energy: -9 ± 1 kcal/mol

reactant: C[C@@H:1]1C[C@@:2]1(OCS)[CH3:3]
product: C[CH2:1]C[C:2](OCS)=[CH2:3]
bonds: broken C1-C2, C3-H4; formed C1-H4
reaction energy: -9 ± 1 kcal/mol

reactant: C[C@@]1(OCS)[C@H:2]([CH3:1])[CH2:3]1
product: CC(OCS)([CH:2]=[CH2:1])[CH3:3]
bonds: broken C1-H4, C2-C3; formed C3-H4
reaction energy: -7 ± 1 kcal/mol

reactant: C[C@@H]1[CH2:1][C@:2]1(C)[O:3]CS
product: CC1[CH:1]=[C:2]1C.SC[OH:3]
bonds: broken C1-H4, C2-O3; formed O3-H4
reaction energy: 38 ± 1 kcal/mol


reactant: C[C:1]12CCC(=C[S:2]1)S2
product: C[C:1]1=[S+]/C(=C\[S-:2])CC1
bonds: broken C1-S2
reaction energy: -15 ± 2 kcal/mol

reactant: C[C:1]12CCC(=CS1)[S:2]2
product: C[C:1]1=[S+]C=C([S-:2])CC1
bonds: broken C1-S2
reaction energy: -21 ± 1 kcal/mol


reactant: CCN1OC1=[CH2:2].C[NH:1]SC=O
product: CCN1O[C-]1[CH2:2][NH+:1](C)SC=O
bonds: formed N1-C2
reaction energy: 42 ± 1 kcal/mol


reactant: C=C1CC[CH:1]([NH:2][NH2:3])C1=C
product: C=C1CC[C:1](=[NH:2])C1=C.[NH3:3]
bonds: broken C1-H4, N2-N3; formed N3-H4
reaction energy: -17 ± 1 kcal/mol

reactant: C=C1CC[CH:1]([NH:2]N)[C:3]1=C
product: C=C(CC/[CH:1]=[N:2]/N)[CH:3]=C
bonds: broken C1-C3, N2-H4; formed C3-H4
reaction energy: 5 ± 1 kcal/mol

reactant: C=C1C([NH:3]N)CC[C:2]1=[CH2:1]
product: C=C1[C@H]2CC[C@:2]1([CH3:1])[N:3]2N
bonds: broken N3-H4; formed C1-H4, C2-N3
reaction energy: 14 ± 1 kcal/mol

reactant: C=C1C[CH2:1][CH:2]([NH:3]N)C1=C
product: C=C(C[CH3:1])C(=C)/[CH:2]=[N:3]/N
bonds: broken C1-C2, N3-H4; formed C1-H4
reaction energy: 3 ± 1 kcal/mol


reactant: CCCSC(=O)[CH:1]([SH:2])[SH:3]
product: CCCSC(=O)[CH:1]=[S:2].[SH2:3]
bonds: broken C1-S3, S2-H4; formed S3-H4
reaction energy: 22 ± 1 kcal/mol

reactant: CCC[S:1]C(=O)C(S)[SH:2]
product: CCC[SH+:1]C(=O)C(S)[S-:2]
bonds: broken S2-H3; formed S1-H3
reaction energy: 40 ± 1 kcal/mol

reactant: C[CH2:1][CH2:2][S:3]C(C(S)S)=[O:4]
product: C[CH:1]=[CH2:2].SC(S)C(=[S:3])[OH:4]
bonds: broken C1-H5, C2-S3; formed O4-H5
reaction energy: 29 ± 1 kcal/mol

reactant: CCC[S:1][C:2](=O)[CH:3](S)S
product: CCC[SH:1].O=[C:2]=[C:3](S)S
bonds: broken S1-C2, C3-H4; formed S1-H4
reaction energy: 46 ± 1 kcal/mol

reactant: CCCSC(=[O:1])[CH:2](S)S
product: CCCSC([OH:1])=[C:2](S)S
bonds: broken C2-H3; formed O1-H3
reaction energy: 13 ± 1 kcal/mol

reactant: O=[C:3](C(S)S)[S:2]CC[CH3:1]
product: O=[C:3](C(S)S)[CH2:1]CC[SH:2]
bonds: broken C1-H4, S2-C3; formed C1-C3, S2-H4
reaction energy: 8 ± 1 kcal/mol


reactant: CC1N[P:1]([F:2])/C1=N\[OH:3]
product: CC1N[P:1]=C1N=[O:3].[FH:2]
bonds: broken P1-F2, O3-H4; formed F2-H4
reaction energy: 52 ± 1 kcal/mol

reactant: CC1N[P:1](F)/[C:2]1=[N:3]\[OH:4]
product: CC(N[P:1](F)[OH:4])[C:2]#[N:3]
bonds: broken P1-C2, N3-O4; formed P1-O4
reaction energy: -68 ± 1 kcal/mol

reactant: CC1/C(=N/O)[P:2]([F:3])[NH:1]1
product: CC1/C(=N/O)[P:2]=[N:1]1.[FH:3]
bonds: broken N1-H4, P2-F3; formed F3-H4
reaction energy: 45 ± 1 kcal/mol

reactant: C[CH:1]1[NH:2][P:3](F)/[C:4]1=N\O
product: C[CH:1]=[C:4]=NO.F[P:3]=[NH:2]
bonds: broken C1-N2, P3-C4
reaction energy: 33 ± 1 kcal/mol

reactant: C[CH:1]1N[P:2](F)/C1=[N:3]\O
product: C[C:1]12N[P:2]1(F)=C2[NH:3]O
bonds: broken C1-H4; formed C1-P2, N3-H4
reaction energy: 13 ± 1 kcal/mol


reactant: C[PH:2]C=[CH2:1].PC[CH:4]=[O:3]
product: C/[P:2]=C/[CH2:1][CH:4](CP)[OH:3]
bonds: broken P2-H5; formed C1-C4, H5-O3
reaction energy: -16 ± 1 kcal/mol

reactant: C=C[PH:1]C.PC[CH:3]=[O:2]
product: C=C[P:1](C)[CH:3](CP)[OH:2]
bonds: broken P1-H4; formed P1-C3, H4-O2
reaction energy: -15 ± 1 kcal/mol

reactant: CP[CH:2]=[CH2:1].P[CH2:4]C=[O:3]
product: CP[CH2:2][CH2:1][O:3]/C=[CH:4]/P
bonds: broken C4-H5; formed C1-O3, C2-H5
reaction energy: -8 ± 1 kcal/mol

reactant: CP[CH:2]=[CH2:1].P[CH2:4]C=[O:3]
product: CP[CH2:2][CH2:1][O:3]/C=[CH:4]\P
bonds: broken C4-H5; formed C1-O3, C2-H5
reaction energy: -6 ± 1 kcal/mol

reactant: CP[CH:2]=[CH2:1].O=[CH:3]CP
product: CP[CH:2]([CH3:1])[C:3](=O)CP
bonds: broken C3-H4; formed C1-H4, C2-C3
reaction energy: -31 ± 1 kcal/mol


reactant: C=C1C([CH:2]=[CH2:1])[C:4](F)=C[CH2:3]1
product: C=C1[C@H]2[C@@H:2]([CH3:1])[C@@:4]2(F)C=[CH:3]1
bonds: broken C3-H5; formed C1-H5, C2-C4
reaction energy: 2 ± 1 kcal/mol

reactant: C=C[CH:1]1C(F)=CC[C:2]1=[CH2:3]
product: C=C[C@:1]12C(F)=CC[C@H:2]1[CH2:3]2
bonds: broken C1-H4; formed C1-C3, C2-H4
reaction energy: 5 ± 1 kcal/mol

reactant: FC1=CCC(=[CH2:4])[CH:3]1[CH:2]=[CH2:1]
product: FC1=CCC([CH3:4])=[CH:3]1.[CH:1]#[CH:2]
bonds: broken C1-H5, C2-C3; formed C4-H5
reaction energy: 33 ± 1 kcal/mol

reactant: C=CC1C(F)=C[CH2:3][C:1]1=[CH2:2]
product: C=C[C@H]1C(F)=C[C@H:3]2[C@@H:1]1[CH2:2]2
bonds: broken C3-H4; formed C1-H4, C2-C3
reaction energy: 7 ± 1 kcal/mol

reactant: C=C[CH:1]1C(F)=CCC1=[CH2:2]
product: C=C[C:1]1=C([CH3:2])CC=C1F
bonds: broken C1-H3; formed C2-H3
reaction energy: -10 ± 1 kcal/mol